Computed reactions and their energies (gas phase, electronic energies; products apart; closed-shell steps only; ±0.6 kcal/mol)

# C=C1CC(=S)OCO1
  C=C(CC=S)OC=O   ΔE = 1.1 kcal/mol
  C=C=O.C=C=S.C=O   ΔE = 53.2 kcal/mol
  C=C=CC(=S)OCO   ΔE = 16.3 kcal/mol
  C=C(C=C=S)OCO   ΔE = 19.8 kcal/mol

# CC#C[C@@](Cl)(C=O)[C@@H](O)F
  CC#C/C(Cl)=C/O.O=CF   ΔE = 8.0 kcal/mol
  CC=C=C(Cl)C=O.O=CF   ΔE = 5.1 kcal/mol
  CC#CC(Cl)(C=O)C=O.F   ΔE = 13.8 kcal/mol
  CC(=C=C(Cl)C(O)F)C=O   ΔE = -4.4 kcal/mol
  CC#C[C@]1(Cl)[C@H](F)O[C@@H]1O   ΔE = 8.7 kcal/mol
  C=C=C=C(C=O)C(O)F.Cl   ΔE = 22.5 kcal/mol
  C=C=C1[C@@H](O)[C@@]1(Cl)[C@@H](O)F   ΔE = 26.9 kcal/mol

# C/N=C(/S)C1=NCC=C1Br
  CNC(=S)C1=NCC=C1Br   ΔE = -16.0 kcal/mol

# CC(C)/C=C/C(=O)C#N
  CC(C)C1C=C(C#N)O1   ΔE = 24.2 kcal/mol
  C[C@@H]1C[C@@H]1/C=C(\O)C#N   ΔE = 15.4 kcal/mol

# FC1N=C(S)CNO1
  FC1NC(=S)CNO1   ΔE = -10.2 kcal/mol
  F.SC1=CNOC=N1   ΔE = 19.8 kcal/mol
  FC1(S)CNOC=N1   ΔE = 0.0 kcal/mol
  F.S=C1CNOC=N1   ΔE = 9.3 kcal/mol
  O=NCC(S)/N=C/F   ΔE = 23.0 kcal/mol
  N=C/C(S)=N\C(O)F   ΔE = -26.4 kcal/mol
  O=NCC(S)/N=C\F   ΔE = 24.3 kcal/mol

# C=CCC1(O)CCCO1
  C=CCC(=O)CCCO   ΔE = 6.1 kcal/mol
  C=CC.O=C1CCCO1   ΔE = 2.4 kcal/mol
  C=CCC1=CCCO1.O   ΔE = 20.0 kcal/mol
  C=CC.OC1=CCCO1   ΔE = 27.2 kcal/mol
  C[C@@H]1C[C@@]2(CCCO2)O1   ΔE = 5.4 kcal/mol
  C=CCC(=O)OCCC   ΔE = -5.5 kcal/mol
  C=CC/C(O)=C/CCO   ΔE = 14.9 kcal/mol